Isomers, calculated energies in kcal/mol (gas phase, electronic energies; best shapes found; from a machine-learned potential, ±0.6 kcal/mol)

F/C=C/C1(CBr)CC1  0
F[C@H]1[C@H](Br)CC12CC2  2
FC1(C/C=C/Br)CC1  2
F[C@@H]1CC2(CC2)[C@@H]1Br  4
F[C@@H](Br)[C@@H]1CC12CC2  13
F[C@H]1[C@H](CBr)C12CC2  15

---

C=CC(=O)C(=C=O)C=S  0
C#C[C@@H]1OC(=O)[C@@H]1C=S  28
C#CC(O)C(=C=O)C=S  34
O=C1[C@@]23C=[S+][CH-][C@]12[C@@H]3O  72
O=C1[C@@]23C=[S+][CH-][C@]12[C@H]3O  74

---

BC1=C=C(C)P[C@@H](C)[C@H]1Cl  0
BC(=C=C(C)C)/C(Cl)=C/P  1
BC(=C=C(C)P)/C(Cl)=C\C  4
B/C(C#CC)=C(\Cl)C(C)P  4
BC(=C=CC)[C@@]1(Cl)P[C@H]1C  5
B[C@@]1(C#CC)C[C@@H](P)[C@@H]1Cl  16

---

Clc1ccsc1  0
S=C1CC=C1Cl  38
S=C1C=CC1Cl  40
ClC1=C[C@@H]2S[C@H]12  55
Cl[C@@]12C=C[C@@H]1S2  60